Computed reactions, easiest found (gas phase, electronic energies; reactants and products apart; closed-shell steps only)

From CC(N)/C(CCN)=C1\NO1

| product | barrier (kcal/mol) | reaction energy (kcal/mol) | kind |
|---|---|---|---|
| C[C@H](N)[C@]1(CCN)NC1=O | 12 ± 2 | -47 ± 1 | [1,3] shift of a group |
| C[C@H](N)[C@@]1(CCN)NC1=O | 13 ± 2 | -51 ± 1 | [1,3] shift of a group |

---

From BCCN(C)C(=C)C

| product | barrier (kcal/mol) | reaction energy (kcal/mol) | kind |
|---|---|---|---|
| CC1CBCCN1C | 11 ± 1 | -20 ± 1 |  |
| BC=C.C=C(C)NC | 48 ± 1 | 19 ± 1 |  |

---

From C/C=C(\OC)C(O)=C=CO

| product | barrier (kcal/mol) | reaction energy (kcal/mol) | kind |
|---|---|---|---|
| C/C=C(OC)/C(O)=C\C=O | 43 ± 1 | -26 ± 1 | [1,3] hydrogen shift |
| C/C=C(/C#CC=O)OC.O | 44 ± 1 | 6 ± 1 | loss of water |

---

From C=C1C=C(OCCl)C1O

| product | barrier (kcal/mol) | reaction energy (kcal/mol) | kind |
|---|---|---|---|
| C=C=C/C(=C/O)OCCl | 36 ± 1 | 8 ± 1 | ring opening |
| C=C(C=O)/C=C/OCCl | 65 ± 2 | -18 ± 1 |  |
| C=C1C[C@]2(OCCl)O[C@H]12 | 74 ± 1 | 15 ± 1 |  |
| C=C/C=C(\C=O)OCCl | 80 ± 1 | -15 ± 1 |  |
| CC1=C[C@]2(O[C@H]2Cl)[C@H]1O | 84 ± 1 | 3 ± 1 |  |
| CC1=CC(OCCl)=C1O | 89 ± 1 | 40 ± 1 | [1,5] hydrogen shift |

---

From CP(C)CS.N=c1cnsnc1

| product | barrier (kcal/mol) | reaction energy (kcal/mol) | kind |
|---|---|---|---|
| CP(C)CSC1N=S=NC=C1N | 21 ± 1 | -6 ± 1 | addition |
| CP(C)CSNC1C=NSN=C1 | 67 ± 1 | 1 ± 1 | addition |
| CP(C)CS/C=N\S/N=C\C=N | 86 ± 1 | 10 ± 1 |  |

---

From C=C(C)C1(O)C=NOC1

| product | barrier (kcal/mol) | reaction energy (kcal/mol) | kind |
|---|---|---|---|
| C=C(C)C1(O)C=N1.C=O | 58 ± 2 | 23 ± 1 | loss of formaldehyde |
| C=C(C)C1(O)[C]NOC1 | 73 ± 1 | 34 ± 1 | [1,2] hydrogen shift |
| C=C1C[C@H]2NOC[C@@]12O | 75 ± 2 | 15 ± 1 |  |
| C=C(C)[C@]12CON[C@H]1O2 | 76 ± 1 | 22 ± 1 |  |
| C=C=C.OC1=CNOC1 | 81 ± 1 | 56 ± 1 |  |
| C#CC.OC1=CNOC1 | 81 ± 1 | 55 ± 1 |  |
| C=NOCC(=O)C(=C)C | 87 ± 1 | 9 ± 1 |  |

---

From C=C(N)C(Cl)(C#N)CN

| product | barrier (kcal/mol) | reaction energy (kcal/mol) | kind |
|---|---|---|---|
| C=C(N)C(Cl)=C=N.C=N | 59 ± 1 | 49 ± 1 |  |
| C=C(N)/C(C#N)=C/N.Cl | 65 ± 1 | 1 ± 1 | loss of hydrogen chloride |
| CC(=N)C(Cl)(C#N)CN | 67 ± 1 | -1 ± 1 | [1,3] hydrogen shift |
| N=C1C=C(N)C1(Cl)CN | 102 ± 1 | 8 ± 1 |  |

---

From F[C@]1(Br)O[C@@]12CO2

| product | barrier (kcal/mol) | reaction energy (kcal/mol) | kind |
|---|---|---|---|
| O=C(F)C1(Br)CO1 | 19 ± 1 | -39 ± 1 |  |
| O=C1COC1(F)Br | 41 ± 1 | -34 ± 1 |  |
| O=C1OCC1(F)Br | 46 ± 2 | -47 ± 1 |  |